Lowest calculated barriers found (gas phase, no zero-point energy; reactants and products apart; from a machine-learned potential)

product, reaction energy, barrier (kJ/mol)

From BC=C=O.C[C@H]1S[C@]1(F)Cl
C[C@H]1[C@H](C#[O+])[BH2-]S[C@]1(F)Cl	-113 ± 3	129 ± 3
CCC(F)=S.O=C=CBCl	-192 ± 3	137 ± 3
B[C@H]1C(=O)S[C@H](C)[C@@]1(F)Cl	-156 ± 3	203 ± 3

From CCC1=C(C=S)S1
CCC(=S)C=C=S	-112 ± 2	114 ± 2
C/C=C1\S\C1=C\S	-34 ± 2	115 ± 2  ([1,5] hydrogen shift)
CCC1=C([S-])C=[S+]1	+69 ± 9	128 ± 9  ([1,4] shift of a group)
CC=C=C(S)C=S	-52 ± 2	201 ± 2
C=C1S/C1=C/SC	-17 ± 2	269 ± 2  ([1,5] shift of a group)